Computed reactions and their energies (gas phase, electronic energies; products apart; machine-learned potential, ±0.03 eV)

From C=C1SCC=C(C)C1=C

| product | reaction energy (eV) |
|---|---|
| C=CC1(C)CC(=S)C1=C | 0.87 |
| C=C1SC=CC(C)=C1C | -0.38 |
| C=C1SCC2CC1=C2C | 1.87 |


From C/C=N/C(=C=O)C(C)CO

| product | reaction energy (eV) |
|---|---|
| C/C=N/C1=C(O)OCC1C | -0.71 |
| C/C=N/C(C=O)=C/C.C=O | 0.62 |
| CCN1C(=O)/C1=C(\C)CO | 0.77 |
| C=CNC(=C=O)C(C)CO | 0.31 |
| CC/N=C1\C(=O)CC1CO | -0.21 |